Easiest reactions found, calculated (gas phase, electronic energies; ±2 kcal/mol)

From CC([O-])=C=NC(=S)[NH+]=O
  CC(=O)c1nc(S)no1   activation energy 29.1 kcal/mol; ΔE -73.7 kcal/mol